Isomers by computed energy, kcal/mol (gas phase, electronic energies; best shapes found; ±0.6 kcal/mol)

C/N=C\C=C\[SiH](C)C < C[SiH](C)CC1C=NC1 < C[SiH](C)[C@H]1[C@@H]2CN[C@@H]21 < C[SiH](C)C1=CC1CN
0.0, 6.8, 19.8, 26.7

CC/C(=C/C(O)F)CO < CC[C@]1(C[C@@H](O)F)CO1 < CC[C@H](CO)[C@@H]1O[C@H]1F < CC[C@H](CO)[C@@H]1O[C@@H]1F
0.0, 7.0, 14.4, 15.0

CC[C@]12OC[C@H](C[C@@H]1Cl)O2 < CCC1=C(Cl)CC(O)CO1 < CC/C(OCC=O)=C(/C)Cl < CC/C(OC)=C(\Cl)CC=O < C=C(Cl)C(CC)O/C=C/O < CC=C=C(Cl)CC(O)CO
0.0, 5.3, 23.3, 23.7, 33.8, 34.6

C=C1OC=CC=C1C#N < C#C/C=C(/C#N)C(C)=O < CC1=C(C#N)C=C=CO1 < C=C1OC=C=CC1=C=N < CC1OC#CC=C1C#N
0.0, 23.1, 40.6, 74.7, 77.5